Loss of ethylene, calculated reaction energy and barrier (gas phase, no zero-point energy; products apart; closed-shell steps only)

reaction energy, barrier in eV
C=NC(CC)(CC)C(=C)C | C=C.C=C(C)/C(CC)=N\C | 0.92 ± 0.03 | 2.56 ± 0.03
CCC/C(C)=C/SC(C)(Cl)Br | C=C.C=C(C)CSC(C)(Cl)Br | 1.20 ± 0.03 | 2.66 ± 0.03
CCO/C=C(/O)NC | C=C.CNC(O)C=O | 0.40 ± 0.03 | 2.22 ± 0.03
C#CC(C=C)(CC)CCl | C=C.C=C=C(C=C)CCl | 0.94 ± 0.03 | 2.52 ± 0.03
CCC/C(C)=C(\C)SC | C=C.C=C(C)C(C)SC | 1.18 ± 0.03 | 2.62 ± 0.03
CCC1(C)C=C(C)CC1 | C=C.CC1=CC(C)CC1 | 1.18 ± 0.02 | 2.72 ± 0.02